Calculated reaction path (electronic energies, gas phase; ±0.7 kcal/mol)

FC1CC(CCS)=CCO1 → C=CC(=C)CCS.O=CF (retro-[4+2] cycloaddition)

Reactant (Å):
F -0.057 2.779 1.802
C -0.326 1.959 0.705
C 0.616 0.756 0.809
C -0.017 -0.539 0.386
C 0.807 -1.569 -0.325
C 1.371 -1.076 -1.656
S 0.006 -0.469 -2.695
C -1.303 -0.711 0.695
C -2.021 0.435 1.337
O -1.663 1.655 0.683
H -0.134 2.567 -0.175
H 1.525 0.971 0.250
H 0.905 0.680 1.861
H 0.195 -2.454 -0.499
H 1.651 -1.870 0.303
H 2.086 -0.271 -1.499
H 1.877 -1.892 -2.167
H 0.719 -0.369 -3.823
H -1.836 -1.621 0.452
H -3.099 0.355 1.228
H -1.790 0.508 2.405

Transition state (Å), 44 kcal/mol above it:
F 0.221 2.945 1.198
C -0.275 1.968 0.333
C 0.679 0.497 1.092
C 0.075 -0.672 0.614
C 0.805 -1.564 -0.354
C 1.241 -0.852 -1.633
S -0.228 -0.217 -2.500
C -1.295 -0.866 0.839
C -2.023 0.056 1.550
O -1.500 1.777 0.353
H 0.256 2.052 -0.616
H 1.727 0.662 0.870
H 0.391 0.848 2.074
H 0.174 -2.414 -0.615
H 1.701 -1.955 0.132
H 1.911 -0.026 -1.401
H 1.764 -1.553 -2.279
H 0.388 0.040 -3.659
H -1.813 -1.612 0.250
H -3.101 0.054 1.504
H -1.586 0.657 2.330

Product (Å), at 14 kcal/mol:
F -0.885 3.041 0.894
C -1.482 2.482 -0.177
C 1.131 0.293 1.326
C 0.387 -0.600 0.661
C 1.031 -1.584 -0.291
C 1.447 -0.951 -1.617
S -0.021 -0.307 -2.479
C -1.079 -0.647 0.783
C -1.765 -0.324 1.883
O -2.614 2.687 -0.434
H -0.769 1.860 -0.717
H 2.211 0.287 1.250
H 0.680 1.054 1.947
H 0.352 -2.417 -0.484
H 1.927 -1.999 0.172
H 2.137 -0.131 -1.429
H 1.931 -1.693 -2.249
H 0.618 0.154 -3.558
H -1.624 -0.992 -0.091
H -2.844 -0.364 1.897
H -1.261 -0.027 2.793

Changing bonds at start, saddle and product (Å; atoms numbered as listed): C2–C3 1.53, 1.91, 3.73; C9–O10 1.43, 2.16, 3.89


CCOC(N)(CC)C(=S)Cl → CC/C(N)=C(/S)Cl.CC=O (loss of acetaldehyde)

Reactant (Å):
C -1.625 -1.192 -2.081
C -0.388 -1.236 -1.218
O -0.531 -0.235 -0.221
C 0.602 -0.023 0.607
N 1.016 -1.164 1.372
C 0.207 1.076 1.616
C -0.800 2.120 1.160
C 1.791 0.418 -0.272
S 3.261 -0.229 -0.297
Cl 1.384 1.730 -1.338
H -2.513 -1.410 -1.490
H -1.735 -0.204 -2.522
H -1.551 -1.927 -2.882
H -0.272 -2.220 -0.753
H 0.504 -1.044 -1.824
H 0.215 -1.555 1.850
H 1.465 -1.875 0.813
H 1.129 1.540 1.971
H -0.206 0.541 2.473
H -1.024 2.785 1.992
H -1.725 1.643 0.844
H -0.434 2.724 0.336

Transition state (Å), 36 kcal/mol above it:
C -1.150 -1.296 -2.488
C -0.578 -1.473 -1.091
O -0.797 -0.520 -0.241
C 0.868 0.250 0.953
N 1.302 -0.823 1.636
C 0.061 1.208 1.792
C -1.021 2.076 1.158
C 1.453 0.513 -0.308
S 2.188 -0.704 -1.161
Cl 1.188 2.053 -1.066
H -2.238 -1.357 -2.446
H -0.873 -0.316 -2.875
H -0.782 -2.067 -3.163
H -0.640 -2.498 -0.694
H 0.685 -1.453 -1.341
H 0.758 -1.136 2.419
H 1.844 -1.507 1.132
H 0.795 1.837 2.306
H -0.404 0.594 2.566
H -1.682 2.426 1.950
H -1.601 1.507 0.440
H -0.607 2.946 0.659

Product (Å), at -1 kcal/mol:
C -1.253 -1.572 -1.282
C -1.924 -2.150 -0.076
O -1.710 -1.804 1.064
C 1.192 0.600 0.549
N 1.196 -0.634 1.180
C 0.431 1.676 1.270
C -1.007 1.798 0.766
C 1.846 0.818 -0.612
S 2.804 -0.418 -1.402
Cl 1.882 2.407 -1.324
H -2.008 -1.277 -2.011
H -0.624 -0.726 -1.019
H -0.646 -2.349 -1.750
H -2.655 -2.953 -0.272
H 2.114 -0.463 -2.551
H 0.313 -0.867 1.611
H 1.541 -1.386 0.603
H 0.945 2.627 1.144
H 0.436 1.435 2.333
H -1.538 2.573 1.316
H -1.548 0.861 0.896
H -1.018 2.062 -0.291

Changing bonds at start, saddle and product (Å; atoms numbered as listed): C2–H15 1.09, 1.29, 5.03; O3–C4 1.42, 2.19, 3.80; S9–H15 3.26, 1.69, 1.34